Loss of acetylene, calculated (gas phase, electronic energies; products apart; closed-shell steps only; from a machine-learned potential, ±0.6 kcal/mol)

(reaction energy, barrier; kcal/mol)
- C=CO/C=C\SC → C#C.CSCC=O: 22.5, 64.3
- C=CSNCCOCC → C#C.CCOCCNS: 41.5, 78.0
- C=Cn1ccc(=O)cc1 → C#C.O=c1cc[nH]cc1: 36.0, 91.7
- C=CO/C(=C/F)CN → C#C.NCC(=O)CF: 17.4, 62.0
- C=Cn1ccc(=O)cc1 → C#C.O=C1C=CN=CC1: 53.3, 85.9
- C=COC(C)(N)CP → C#C.CC(N)(O)CP: 30.6, 79.5